Calculated barriers (gas phase, electronic energies; closed-shell steps only; machine-learned potential, ±0.6 kcal/mol)

CC(C)C(O)C(=O)Cl

| product | barrier (kcal/mol) |
|---|---|
| CC(C)C=O.Cl.[C-]#[O+] | 35.4 |
| CC(C)[C@@H]1O[C@@]1(O)Cl | 62.7 |
| C=CC.O/C=C(\O)Cl | 63.5 |
| CC(C)C(=O)C=O.Cl | 67.9 |
| CC(C)/C(O)=C(\O)Cl | 81.5 |
| CCC.O=CC(=O)Cl | 96.5 |

---

CNCO/N=C(\Br)NO

| product | barrier (kcal/mol) |
|---|---|
| C=NC.O/N=C(\Br)NO | 45.1 |